Calculated reactions (gas phase, no zero-point energy; from a machine-learned potential)

SCC1=[CH:2]C(=[CH2:1])[NH:4][O:3]1>>SCC([CH:2]1C(=[NH:4])[CH2:1]1)=[O:3]
broken O3–N4; formed C1–C2
barrier 122 ± 9 kJ/mol

C=C1NO[C:2](C[SH:3])=[CH:1]1>>C=C1NO[C:2]2(C[S:3]2)[CH2:1]1
broken S3–H4; formed C1–H4, C2–S3
barrier 205 ± 3 kJ/mol

C1=[C:2](C[SH:3])ONC1=[CH2:1]>>C1=C([CH3:1])NO[C:2]12C[S:3]2
broken S3–H4; formed C1–H4, C2–S3
barrier 225 ± 2 kJ/mol

SCC1=CC(=[CH2:1])[NH:2]O1>>SCc1cc([CH3:1])[n:2]o1
broken N2–H3; formed C1–H3
barrier 286 ± 2 kJ/mol

S[CH2:2]C1=CC(=[CH2:1])NO1>>S/[CH:2]=C1\C=C([CH3:1])NO1
broken C2–H3; formed C1–H3
barrier 376 ± 2 kJ/mol